Computed reactions, easiest found (electronic energies, gas phase; relative to separate molecules; products apart, ions in contact; closed-shell steps only; machine-learned potential)

reaction, reaction energy, barrier (kJ/mol)
CCOC1(NN)CN1>>CCO/C(CN)=N\N,-95 ± 2,195 ± 2
CCOC1(NN)CN1>>CCO/C(=N\N)NC,-95 ± 2,196 ± 2
CCOC1(NN)CN1>>CCOC1=NC1.NN,115 ± 2,273 ± 3
CCOC1(NN)CN1>>C=C.NNC1(O)CN1,72 ± 2,298 ± 2
CCOC1(NN)CN1>>CCOC1([NH2+]N)[CH-]N1,287 ± 2,333 ± 2
CC(O)(S)CCON>>CC(=S)CCON.O,51 ± 2,173 ± 2
CC(O)(S)CCON>>CC(=O)CCON.S,38 ± 2,195 ± 2
CC(O)(S)CCON>>C=CC(C)(O)S.NO,75 ± 2,296 ± 2
CC(O)(S)CCON>>C=C(S)CCON.O,70 ± 2,301 ± 2
CC(=S)SSN.ClC1N=NCN1>>CC(=S)N1CN=NC1Cl.NSS,-24 ± 4,156 ± 4
CC(=S)SSN.ClC1N=NCN1>>C[C@@](S)(SSN)N1N=CN[C@H]1Cl,-108 ± 4,171 ± 4
CCO/C(F)=C(\O)OC>>CCOC(F)=C=O.CO,113 ± 3,192 ± 3
N/C(P)=C1\C(Br)=CSC1Cl>>Cl.NC(=P)c1cscc1Br,-21 ± 3,40 ± 3
N/C(P)=C1\C(Br)=CSC1Cl>>NC(=P)[C@@H]1C(Br)=CS[C@H]1Cl,-5 ± 3,230 ± 3
N/C(P)=C1\C(Br)=CSC1Cl>>N=C(P)[C@@H]1C(Br)=CS[C@@H]1Cl,31 ± 3,254 ± 3
N/C(P)=C1\C(Br)=CSC1Cl>>N=C(P)C1=C(Br)CSC1Cl,16 ± 3,279 ± 3
N/C(P)=C1\C(Br)=CSC1Cl>>Br.NC(=P)C1=C=CSC1Cl,270 ± 9,337 ± 9
O=C(Cl)N1CN1.O=C1C/C1=C\F>>O=C(Cl)[N+]1=NC1.[O-]C1=C(CF)C1,180 ± 9,202 ± 9
O=C(Cl)N1CN1.O=C1C/C1=C\F>>O=C1C=C1[C@@H](F)O[C@@H](Cl)N1CN1,-20 ± 4,216 ± 4